Isomers by computed energy, kJ/mol (electronic energies, gas phase; best shapes found)

| isomer | energy |
|---|---|
| COP(=O)(OC)OCC(O)CC(F)(F)F | 0 |
| COP(=O)(OC)OC(CO)CC(F)(F)F | 4 ± 4 |
| COP1(O)(OC)OCC(CC(F)(F)F)O1 | 63 ± 4 |

| isomer | energy |
|---|---|
| COC1CCC=C1[O-] | 0 |
| C=CC([O-])(C=C)OC | 95 ± 1 |
| [CH-]=CC(O)(C=C)OC | 195 ± 1 |
| C=[C-]C(O)(C=C)OC | 218 ± 1 |